Computed activation energies (electronic energies, gas phase; closed-shell steps only)

{"reactant": "N=C[C@@]1(N)CCC[C@@H]1Cl", "reactions_kcal_mol": [{"product": "N=[C-][C@@]1([NH3+])CCC[C@@H]1Cl", "barrier": 61.4, "error": 0.6, "type": "[1,3] hydrogen shift"}, {"product": "N[C@H]1N[C@@]12CCC[C@@H]2Cl", "barrier": 62.1, "error": 0.6}, {"product": "N.N=CC1=CCCC1Cl", "barrier": 68.5, "error": 0.7, "type": "loss of ammonia"}, {"product": "N=CC(=N)CCCCCl", "barrier": 100.2, "error": 0.6}, {"product": "CCCC(Cl)C(=N)C=N", "barrier": 101.9, "error": 0.6}]}

* * *

{"reactant": "CC[C@@H](S)[C@H](C)CON", "reactions_kcal_mol": [{"product": "C/C=C/C(C)CON.S", "barrier": 72.0, "error": 2.1, "type": "loss of hydrogen sulfide"}, {"product": "CC.CC(C=S)CON", "barrier": 80.6, "error": 0.6, "type": "loss of ethane"}]}

* * *

{"reactant": "CC(C)(F)/C=C/N", "reactions_kcal_mol": [{"product": "C=C(C)/C=C/N.F", "barrier": 49.5, "error": 0.5, "type": "loss of hydrogen fluoride"}, {"product": "CC(C)(F)CC=N", "barrier": 63.8, "error": 0.5, "type": "[1,3] hydrogen shift"}, {"product": "CC(C)=C=CN.F", "barrier": 69.5, "error": 0.5, "type": "loss of hydrogen fluoride"}, {"product": "CC(C)(F)/[C-]=C/[NH3+]", "barrier": 73.0, "error": 0.5, "type": "[1,3] hydrogen shift"}]}

* * *

{"reactant": "C=C[SiH](O)OCC", "reactions_kcal_mol": [{"product": "C=C.CCO[SiH]=O", "barrier": 61.9, "error": 0.5, "type": "loss of ethylene"}, {"product": "C=C.C=C[SiH](O)O", "barrier": 68.8, "error": 0.5, "type": "loss of ethylene"}, {"product": "CCO[Si@@H]1O[C@H]1C", "barrier": 73.4, "error": 0.5}, {"product": "CCO[Si@@H]1O[C@@H]1C", "barrier": 74.3, "error": 0.5}, {"product": "C[C@@H]1CC[Si@H](O)O1", "barrier": 95.1, "error": 0.5}, {"product": "C[C@@H]1CC[Si@@H](O)O1", "barrier": 95.6, "error": 0.5}]}